Calculated relative energies of isomers, kJ/mol (electronic energies, gas phase; best shapes found; from a machine-learned potential)

isomer,energy
NC1=NC(Br)CC=C1O,0
N=C1N=C(Br)CCC1O,13 ± 3
NC1=NC(Br)=CCC1O,20 ± 3
NC1=C(O)CCC(Br)=N1,26 ± 3
C=C(Br)/N=C(/N)C(=C)O,110 ± 3
CC/C(Br)=N\C(N)=C=O,144 ± 3
[NH-]C1=C(O)CCC(Br)=[NH+]1,223 ± 9

isomer,energy
CC=C=NC1=C(F)OCC1N,0
CC#C/N=C1/[C@H](N)CO[C@@H]1F,10 ± 3
CC(F)=C=NC1=COCC1N,24 ± 3
CC#C[N-]C1=C(N)C[OH+]C1F,306 ± 3

isomer,energy
C/C(S)=C/C(C)C=O,0
CC1=CC(C)COS1,30 ± 2
CC(C)=CC(C)=S=O,37 ± 2
CC/C=C\C(C)=S=O,52 ± 2
CC(=S=O)[C@@H]1C[C@H]1C,75 ± 2

isomer,energy
CSPC(N)CN1BC1,0
BC/N=C/C(N)PSC,47 ± 3
BCN/C=C(/N)PSC,53 ± 3
BC/N=C/C([NH3+])[P-]SC,148 ± 3